Loss of formaldehyde, calculated (gas phase, electronic energies; products apart; closed-shell steps only; machine-learned potential)

barrier, reaction energy in kcal/mol
COCOC(C)(C)CS → C=O.COC(C)(C)CS: 76.6 ± 0.7, +16.4 ± 0.6
O=C1C=CC1(O)CO → C=O.O=C1CC=C1O: 54.6 ± 0.3, +17.7 ± 0.3
C=CN(OC)C(N)=O → C=C/N=C(/N)O.C=O: 52.3 ± 0.6, -7.3 ± 0.6
C#CC1(C)OCC1=O → C#CC1(C)[C]O1.C=O: 80.2 ± 2.0, +70.1 ± 0.3
C=CN(OC)C(N)=O → C/C=N/C(N)=O.C=O: 33.2 ± 0.6, -23.1 ± 0.6